Calculated relative energies of isomers, kcal/mol (gas phase, electronic energies; best shapes found; from a machine-learned potential)

C=CC1=C(C)CCC1 < C/C=C1/CCC=C1C < C=C1CCC/C1=C/C < C=CC1(C(=C)C)CC1
0.0, 1.3 ± 0.3, 5.2 ± 0.3, 29.2 ± 0.3

O=C1CCCSC1O < O=CC1(O)CCCS1 < O=CC(=O)CCCS < O[C@@]12CCCS[C@@H]1O2 < C=CCC(=O)C(O)S < O/C=C(/O)CCC=S
0.0, 2.1 ± 0.6, 15.2 ± 0.6, 18.2 ± 0.6, 19.9 ± 0.6, 33.7 ± 0.6

C[C@@H]1SCC[C@@]1(N)S < C[C@@H](S)[C@]1(N)CCS1 < CC(S)C(=N)CCS < C/C(S)=C(\N)CCS
0.0, 11.1 ± 0.6, 12.8 ± 0.6, 13.8 ± 0.6

C[SiH2]OS(C)=O < C[SiH2]S(C)(=O)=O < C[SiH]=S(C)(=O)O < C=S(=O)(O)[SiH2]C
0.0, 22.4 ± 0.4, 58.9 ± 0.4, 65.8 ± 0.5

COC([O-])=C(C)C < C[C-](C)C1(O)CO1 < [CH2-][OH+]C([O-])=C(C)C
0.0, 58.4 ± 0.3, 66.0 ± 0.3

C/C=C1/C(Br)=CC1N < CC=C=C(Br)/C=C/N < CC=C=C(Br)CC=N < CCC1=C(Br)C1C=N < C=CC1=C(Br)C1CN
0.0, 0.8 ± 0.6, 3.6 ± 0.6, 19.2 ± 0.6, 25.9 ± 0.6